Calculated reactions (gas phase, no zero-point energy; reactants and products apart; closed-shell steps only; from a machine-learned potential)

reactant: CC(F)(SN)[S:3][CH:2](C)[CH3:1]
product: CC(F)(SN)[SH:3].C[CH:2]=[CH2:1]
bonds: broken C1-H4, C2-S3; formed S3-H4
barrier: 66.9 ± 0.6 kcal/mol
reaction energy: 24.7 ± 0.6 kcal/mol

reactant: CC(C)[S:1][C:2](F)(SN)[CH3:3]
product: CC(C)[SH:1].NS[C:2](F)=[CH2:3]
bonds: broken S1-C2, C3-H4; formed S1-H4
barrier: 74.7 ± 0.8 kcal/mol
reaction energy: 26.3 ± 0.6 kcal/mol

reactant: CC(C)[S:1][C:2](F)(SN)[CH3:3]
product: CC(C)[S:1][CH2:3][CH:2](F)SN
bonds: broken S1-C2, C3-H4; formed S1-C3, C2-H4
barrier: 104.0 ± 0.6 kcal/mol
reaction energy: 3.5 ± 0.6 kcal/mol

---

reactant: COSC#[N:2].ClC1SSC[CH2:1]1
product: COS[C][NH:2][C@H:1]1CSS[C@@H]1Cl
bonds: broken C1-H3; formed C1-N2, H3-N2
barrier: 69.7 ± 2.1 kcal/mol
reaction energy: 7.3 ± 0.8 kcal/mol

---

reactant: COC(OC1=[C:2](C)[NH:3]1)=[C:1]=S
product: COC1=[O+]C(=[NH:3])[C:2](C)=[C:1]1[S-]
bonds: broken C2-N3; formed C1-C2
barrier: 8.1 ± 0.7 kcal/mol
reaction energy: -99.8 ± 0.7 kcal/mol

---

reactant: NCC(=[C:1]=[CH:2]CS)/[C:3](N)=C/[SH:4]
product: NCC1=[C:1]([CH2:2]CS)[C:3]1(N)C=[S:4]
bonds: broken S4-H5; formed C1-C3, C2-H5
barrier: 47.2 ± 0.8 kcal/mol
reaction energy: 15.7 ± 0.8 kcal/mol

reactant: NCC(/C(N)=C/S)=[C:1]=C[CH2:2]S
product: NCC(/C(N)=C/S)=[CH:1]\C=[CH:2]\S
bonds: broken C2-H3; formed C1-H3
barrier: 63.0 ± 0.8 kcal/mol
reaction energy: -16.1 ± 0.8 kcal/mol

reactant: NCC(=C=[CH:1][CH2:2]S)/C(N)=[CH:3]/S
product: NC/C(C#[CH:1])=C(\N)[CH:3](S)[CH2:2]S
bonds: broken C1-C2; formed C2-C3
barrier: 70.9 ± 2.2 kcal/mol
reaction energy: -1.1 ± 0.8 kcal/mol

reactant: NCC(/C(=C/S)[NH2:3])=[C:1]=[CH:2]CS
product: NCC1=[CH:1][CH:2](CS)[NH:3]/C1=C\S
bonds: broken N3-H4; formed C1-H4, C2-N3
barrier: 88.4 ± 0.8 kcal/mol
reaction energy: -26.7 ± 0.8 kcal/mol